Loss of hydrogen chloride: 15 computed examples (electronic energies, gas phase; reactants and products apart; closed-shell steps only)

(barrier, reaction energy; kcal/mol)
O[C@H](Cl)[C@]1(Cl)CCOCS1>>Cl.O=CC1(Cl)CCOCS1  46.0 ± 0.7  11.6 ± 0.7
O=C(Cl)C(=O)CO>>Cl.O=C1COC1=O  34.9 ± 0.5  13.9 ± 0.5
C=C1SC(Cl)CN1N>>C=C1SC=CN1N.Cl  46.2 ± 0.6  10.7 ± 0.6
C=CC(C)/C(Cl)=C/O>>C=CC(C)=C=CO.Cl  65.4 ± 0.6  29.5 ± 0.6
N=C(N)CCCl>>Cl.N=C1CCN1  69.9 ± 0.4  27.3 ± 0.4
F[C@H]1CCC2=CN[C@@]21Cl>>Cl.FC1CCC2=CN=C21  56.1 ± 0.7  56.4 ± 0.6
N=C1CCCC(Cl)O1>>Cl.N#CCCCC=O  45.0 ± 0.6  11.4 ± 0.6
N=C(N)CCl>>Cl.N=C1CN1  53.6 ± 0.4  48.2 ± 0.3
CC1(Cl)COCO1>>CC1=COCO1.Cl  38.1 ± 0.5  20.9 ± 0.5
CC1(Cl)COCO1>>C=C1COCO1.Cl  35.9 ± 0.5  21.1 ± 0.5
CC(N)(Cl)CCF>>C/C(N)=C/CF.Cl  70.6 ± 0.5  19.0 ± 0.5
ClC1OCCO1>>C1O[C@H]2O[C@@H]12.Cl  82.2 ± 0.4  51.7 ± 0.4
CC[C@](F)(Cl)[C@@H](N)SSC>>C/C=C(\F)C(N)SSC.Cl  51.7 ± 0.7  20.4 ± 0.7
C=C(Cl)CC1C=NC1>>C#CCC1C=NC1.Cl  72.6 ± 0.6  31.5 ± 0.6
C=NNCN.O=CCl>>C=NNC=N.C=O.Cl  35.6 ± 0.6  17.4 ± 0.6